Isomers, calculated energies in kcal/mol (gas phase, no zero-point energy; best shapes found; ±0.5 kcal/mol)

isomer,energy
CCCCC(C)(Br)OCC,0.0
CCCC(C)(Br)COCC,4.3
CCCC(C)(CBr)OCC,5.2

isomer,energy
CCC/C=C/C=S,0.0
S[C@@H]1C[C@H]2C[C@@H]1C2,0.7
CCC/C=C\C=S,1.7
C=CCCCC=S,7.6
S=CCC1CCC1,10.5
S/C=C/C1CCC1,11.1
SCCC1=CCC1,13.5

isomer,energy
COCC1=NCS1,0.0
C=NC(=S)COC,2.4
C/N=C1/SC1OC,8.7
[CH]/N=C(\S)COC,34.7

isomer,energy
CC1=C/C(=C(\C)N)C1,0.0
C=C(C)C=C=C(C)N,4.7
CC/C(C)=C\C#CN,9.7